Calculated reactions and barriers (electronic energies, gas phase; relative to separate molecules; products apart, ions in contact; closed-shell steps only; from a machine-learned potential)

CS([CH2:1]C#N)=[O:2].C[BH2:3] → C[S+]([CH:1](C#N)[BH2-:3]C)[OH:2] (addition): broken C1–H4; formed C1–B3, O2–H4; barrier 160 ± 2 kJ/mol, energy change -19 ± 2 kJ/mol

CS([CH2:1]C#[N:2])=[O:3].C[BH2:4] → C[S+]([CH:1]=C=[N:2][BH2-:4]C)[OH:3] (addition): broken C1–H5; formed N2–B4, O3–H5; barrier 167 ± 2 kJ/mol, energy change +5 ± 2 kJ/mol

* * *

C(=[CH2:3])[OH:4].CO[C:1](CC#N)=[O:2] → CO[C:1](CC#N)([OH:2])[CH2:3]C=[O:4] (addition): broken O4–H5; formed C1–C3, O2–H5; barrier 92 ± 3 kJ/mol, energy change -39 ± 3 kJ/mol

C(=[CH2:3])[OH:4].COC(=O)C[C:1]#[N:2] → COC(=O)C[C:1](=[NH:2])[CH2:3]C=[O:4] (addition): broken O4–H5; formed C1–C3, N2–H5; barrier 97 ± 3 kJ/mol, energy change -72 ± 3 kJ/mol

C(=[CH2:3])[OH:4].COC(=O)C[C:1]#[N:2] → COC(=O)C/[CH:1]=[N:2]/[CH2:3]C=[O:4] (addition): broken O4–H5; formed C1–H5, N2–C3; barrier 191 ± 3 kJ/mol, energy change -38 ± 3 kJ/mol

* * *

CC/N=C/C[BH2-:3][O+:2]1C[CH:1]1OC → CC/N=C/C[BH:3][O:2]C[CH2:1]OC (rearrangement): broken C1–O2, B3–H4; formed C1–H4; barrier 100 ± 3 kJ/mol, energy change -221 ± 3 kJ/mol

CC/N=C/[CH2:4][BH2-:3][O+:2]1C[CH:1]1OC → CC/N=C/[CH2:4][CH:1](C[O:2][BH2:3])OC (rearrangement): broken C1–O2, B3–C4; formed C1–C4; barrier 128 ± 3 kJ/mol, energy change -194 ± 3 kJ/mol

* * *

C[C:1]#[N:2].c1c[cH:4]o[cH:3]1 → C[C:1]1=[N:2][C@H:3]2C=C[C@@H:4]1O2 ([4+2] cycloaddition): formed C1–C4, N2–C3; barrier 151 ± 2 kJ/mol, energy change +69 ± 2 kJ/mol

C([CH3:1])#[N:2].c1c[cH:3][cH:4]o1 → C(=[CH2:1])=[N:2][CH:3]1C=CO[CH2:4]1 (addition): broken C1–H5; formed N2–C3, H5–C4; barrier 223 ± 2 kJ/mol, energy change +112 ± 2 kJ/mol

C([CH3:1])#[N:2].c1c[cH:3][cH:4]o1 → C(=[CH2:1])=[N:2][CH:4]1OC=C[CH2:3]1 (addition): broken C1–H5; formed N2–C4, H5–C3; barrier 231 ± 3 kJ/mol, energy change +104 ± 2 kJ/mol

C[C:1]#[N:2].c1c[cH:3][cH:4]o1 → C[C:1]1=[N:2][C@H:4]2OC=C[C@@H:3]12 ([2+2] cycloaddition): formed C1–C3, N2–C4; barrier 331 ± 3 kJ/mol, energy change +69 ± 2 kJ/mol

C[C:1]#[N:2].c1c[cH:3][cH:4]o1 → C[C:1](=[NH:2])[CH:3]1C=CO[C:4]1 (addition): broken C4–H5; formed C1–C3, N2–H5; barrier 359 ± 2 kJ/mol, energy change +218 ± 2 kJ/mol

* * *

CO/C(=N/[OH:1])C(=O)/[CH:2]=[C:3](\C)Cl → COC1=N[O:1][C:3](C)(Cl)[CH2:2]C1=O (rearrangement): broken O1–H4; formed O1–C3, C2–H4; barrier 224 ± 3 kJ/mol, energy change -62 ± 3 kJ/mol

* * *

N[C:1]#C[CH:2](CCl)[F:3] → N[C:1](=C=[CH:2]CCl)[F:3] ([1,3] shift of a group): broken C2–F3; formed C1–F3; barrier 235 ± 2 kJ/mol, energy change -10 ± 2 kJ/mol

NC#C[CH:1]([F:2])[CH2:3]Cl → NC#C/[CH:1]=[CH:3]/Cl.[FH:2] (loss of hydrogen fluoride): broken C1–F2, C3–H4; formed F2–H4; barrier 246 ± 2 kJ/mol, energy change +42 ± 2 kJ/mol

ClC[CH:2](C#C[NH2:1])[F:3] → ClC[CH:2]=C=C=[NH:1].[FH:3] (loss of hydrogen fluoride): broken N1–H4, C2–F3; formed F3–H4; barrier 257 ± 2 kJ/mol, energy change +57 ± 2 kJ/mol

FC([C:2]#C[NH2:1])[CH2:3][Cl:4] → FC1[C:2](=C=[NH:1])[CH2:3]1.[ClH:4] (loss of hydrogen chloride): broken N1–H5, C3–Cl4; formed C2–C3, Cl4–H5; barrier 272 ± 2 kJ/mol, energy change +100 ± 2 kJ/mol

NC#C[CH:1](F)[CH2:2][Cl:3] → NC#C[C:1](F)=[CH2:2].[ClH:3] (loss of hydrogen chloride): broken C1–H4, C2–Cl3; formed Cl3–H4; barrier 278 ± 2 kJ/mol, energy change +61 ± 2 kJ/mol

FC(CCl)[C:2]#C[NH2:1] → FC(CCl)[CH:2]=C=[NH:1] (rearrangement): broken N1–H3; formed C2–H3; barrier 312 ± 2 kJ/mol, energy change -55 ± 2 kJ/mol

* * *

O=C(O[O-:2])[CH2:1]C(F)(F)F → [O-]/C(O[OH:2])=[CH:1]\C(F)(F)F ([1,4] hydrogen shift): broken C1–H3; formed O2–H3; barrier 56 ± 3 kJ/mol, energy change -9 ± 3 kJ/mol

O=[C:1](CC(F)(F)F)O[O-:2] → [O-][C:1]1(CC(F)(F)F)O[O:2]1 (ring closure (ring of 3)): formed C1–O2; barrier 85 ± 3 kJ/mol, energy change +34 ± 3 kJ/mol

O=C(O[O-:2])[CH2:1][C:3](F)(F)F → F[C-:3](F)F.O=C1O[O:2][CH2:1]1 (fragmentation): broken C1–C3; formed C1–O2; barrier 253 ± 3 kJ/mol, energy change +222 ± 3 kJ/mol

[O-]OC([CH2:1]C(F)(F)F)=[O:2] → [O-]O/C(=[CH:1]/C(F)(F)F)[OH:2] ([1,3] hydrogen shift): broken C1–H3; formed O2–H3; barrier 255 ± 3 kJ/mol, energy change +98 ± 3 kJ/mol

O=[C:2]([CH2:1]C(F)(F)F)[O:3][O-:4] → O=[C:2]([O:3][CH2:1]C(F)(F)F)[O-:4] (rearrangement): broken C1–C2, O3–O4; formed C1–O3, C2–O4; barrier 296 ± 9 kJ/mol, energy change -324 ± 3 kJ/mol

* * *

C(=[O:3])[OH:4].O=CC[C:1]#[N:2] → O=CC[C:1](=[NH:2])[O:3]C=[O:4] (addition): broken O4–H5; formed C1–O3, N2–H5; barrier 93 ± 2 kJ/mol, energy change -10 ± 2 kJ/mol

N#[C:2][CH2:1]C=O.O=C[OH:3] → N#[C:2][O:3]C=O.O=C[CH3:1] (exchange): broken C1–C2, O3–H4; formed C1–H4, C2–O3; barrier 477 ± 2 kJ/mol, energy change +100 ± 2 kJ/mol